Computed activation energies (gas phase, electronic energies; from a machine-learned potential)

C1O[C@H]1[C@@H]1C[OH+]1

| product | barrier (kcal/mol) |
|---|---|
| OC[CH+]C1CO1 | 11.2 ± 0.2 |
| OC[C@H]1[C@@H]2C[O+]12 | 21.1 ± 0.2 |
| O[C@H]1C[O+]2C[C@H]12 | 37.7 ± 0.2 |
| OC/C=C1/C[OH+]1 | 61.0 ± 0.3 |

---

COC(=S)CC(N)=O

| product | barrier (kcal/mol) |
|---|---|
| COC(=S)CC(=N)O | 46.5 ± 0.6 |
| C=C(S)OC.N=C=O | 50.9 ± 0.6 |
| CSC(=O)CC(N)=O | 51.0 ± 0.6 |
| COC(=S)/C=C(\N)O | 55.4 ± 0.6 |
| CO/C(S)=C\C(N)=O | 56.9 ± 0.6 |
| CO/C(S)=C/C(N)=O | 57.4 ± 0.6 |
| C=O.NC(=O)C[C]S | 87.8 ± 0.6 |

---

C#CCOC(=S)CCC#N

| product | barrier (kcal/mol) |
|---|---|
| C=C=CSC(=O)CCC#N | 32.0 ± 0.7 |
| C#CCO/C(S)=C/CC#N | 66.9 ± 0.7 |
| N#CCCC1OC=C=CS1 | 72.9 ± 0.7 |
| C#CCOC(=S)C1CC1=N | 100.5 ± 2.1 |